Loss of ammonia: 6 computed examples (gas phase, no zero-point energy; products apart; closed-shell steps only; ±0.7 kcal/mol)

(reaction energy; kcal/mol)
CC1(C)C(=O)CC1N>>CC1(C)C=CC1=O.N  17.5
C/C(O)=C1/CCCC1(N)O>>CC(=O)C1=C(O)CCC1.N  -5.3
CC(C)(O)N(N)C/C(O)=C/O>>CC(C)(O)/N=C/C(O)=C/O.N  -21.9
CC(C)(N)C(C)(N)O>>CC(C)(C)C(N)=O.N  -6.2
C[C@H]([C@@H](C)O)[C@H](N)CCC=O>>C[C@@H](O)[C@@H](C)/C=C\CC=O.N  17.2
CC[C@](C)(N=O)[C@H](C)N>>C=CC(C)(CC)N=O.N  17.7